Calculated reaction energies (gas phase, no zero-point energy; products apart; closed-shell steps only; from a machine-learned potential, ±2 kJ/mol)

Reactant: O=C(F)SSF
Product: O=C(SF)SF
Reaction energy: 121 kJ/mol

Reactant: O=C(F)SSF
Product: FSOC(F)=S
Reaction energy: 134 kJ/mol

Reactant: O=C(F)SSF
Product: O=C(F)S(F)=S
Reaction energy: 75 kJ/mol

Reactant: O=C(F)SSF
Product: FSF.O=C=S
Reaction energy: 58 kJ/mol

Reactant: O=C(F)SSF
Product: FSSF.[C-]#[O+]
Reaction energy: 69 kJ/mol

Reactant: CNC1=CCC(C)=CC1
Product: C/N=C1\CC=C(C)CC1
Reaction energy: -1 kJ/mol

Reactant: CNC1=CCC(C)=CC1
Product: C=C1CC[C@@]2(NC)C[C@@H]12
Reaction energy: 74 kJ/mol

Reactant: CNC1=CCC(C)=CC1
Product: C/N=C1/CC[C@@]2(C)C[C@@H]12
Reaction energy: 34 kJ/mol

Reactant: CC[C@@H](C)/C=C1\N[C@]1(C)F
Product: CCC(C)/C=[C-]\[NH+]=C(/C)F
Reaction energy: 131 kJ/mol

Reactant: CC[C@@H](C)/C=C1\N[C@]1(C)F
Product: CCC(C)/C=C1N=C\1C.F
Reaction energy: 74 kJ/mol

Reactant: CC[C@@H](C)/C=C1\N[C@]1(C)F
Product: C/C=C/[C@H]1N[C@]1(C)F.C=C
Reaction energy: 69 kJ/mol

Reactant: CC[C@@H](C)/C=C1\N[C@]1(C)F
Product: CCC(C)/C=C(/C)C(=N)F
Reaction energy: -132 kJ/mol

Reactant: C=C(C)SNCOC
Product: CC(C)=S.COC=N
Reaction energy: -22 kJ/mol

Reactant: C=C(C)SNCOC
Product: C=NSC(=C)C.CO
Reaction energy: 66 kJ/mol

Reactant: C=C(C)SNCOC
Product: COCNCC(C)=S
Reaction energy: -19 kJ/mol

Reactant: C=C(C)SNCOC
Product: C=C(C)SOC.C=N
Reaction energy: 101 kJ/mol

Reactant: C=C(C)SNCOC
Product: C#CC.COCNS
Reaction energy: 159 kJ/mol

Reactant: C=C(C)SNCOC
Product: C=C(C)S.COC=N
Reaction energy: -4 kJ/mol